Easiest reactions found, calculated (gas phase, no zero-point energy; reactants and products apart; closed-shell steps only; machine-learned potential)

Start: CC1N=NCN1.O=C(Cl)C1CN1

| product | barrier (kcal/mol) | reaction energy (kcal/mol) |
|---|---|---|
| C[C@H]1N=NCN1[C@@](O)(Cl)[C@H]1CN1 | 36.0 ± 0.9 | -6.4 ± 0.8 |

Start: CC(=O)[C@@H]1[C@H]2[C@@H](c3ccc(F)cc3)[C@@H]12

| product | barrier (kcal/mol) | reaction energy (kcal/mol) |
|---|---|---|
| CC(=O)/C=C/C=C/c1ccc(F)cc1 | 38.2 ± 1.0 | -31.5 ± 1.0 |

Start: NC/C(S)=N/SCF

| product | barrier (kcal/mol) | reaction energy (kcal/mol) |
|---|---|---|
| FC=S.N=C(S)CN | 61.1 ± 0.6 | 12.5 ± 0.6 |
| N/C=C(\S)NSCF | 65.4 ± 0.6 | 8.3 ± 0.6 |
| CF.NCC(=S)N=S | 68.2 ± 0.6 | 44.2 ± 2.1 |
| C=N.FCS/N=C\S | 82.5 ± 0.6 | 27.8 ± 0.6 |

Start: CC=C=C(CCS)/N=C/C

| product | barrier (kcal/mol) | reaction energy (kcal/mol) |
|---|---|---|
| CC/N=C(/CCS)C1=CC1 | 61.7 ± 0.7 | 22.6 ± 0.7 |
| C/C=C1\C(=N\CC)C1CS | 73.1 ± 2.1 | 17.6 ± 0.7 |
| CC=C=C1CCSN1CC | 90.2 ± 2.1 | 2.8 ± 0.7 |

Start: CN(C)[C@H]1CC[C@@H](O)O1

| product | barrier (kcal/mol) | reaction energy (kcal/mol) |
|---|---|---|
| CN(C)C(O)CCC=O | 43.9 ± 0.6 | 6.9 ± 0.6 |
| CCC(OC=O)N(C)C | 85.0 ± 0.6 | -4.8 ± 0.6 |
| CN(C)C(O)C/C=C\O | 90.0 ± 0.6 | 15.8 ± 0.6 |

Start: BCS[C@]1(C(=C)C)C[Si@H]1OC

| product | barrier (kcal/mol) | reaction energy (kcal/mol) |
|---|---|---|
| [BH2-]=C[S+]1C(C)(C)C12C[SiH]2OC | 36.9 ± 0.8 | 27.2 ± 0.8 |
| [BH2-]=C[S+]1C(C(=C)C)C[SiH]1OC | 60.6 ± 0.8 | -2.3 ± 0.8 |

Start: CC(=S)/C(O)=C1\OCS1

| product | barrier (kcal/mol) | reaction energy (kcal/mol) |
|---|---|---|
| C=[O+]/C([S-])=C(/O)C(C)=S | 46.7 ± 2.1 | 29.2 ± 2.1 |
| C=C(S)/C(O)=C1\OCS1 | 63.1 ± 0.6 | 15.4 ± 0.6 |
| CC(=S)C(=O)C1OCS1 | 77.0 ± 0.6 | 5.5 ± 0.6 |

Start: OC[C@@H]1[C@H]2[C@@H](Cc3ccccc3)[C@@H]12

| product | barrier (kcal/mol) | reaction energy (kcal/mol) |
|---|---|---|
| OC/C=C\C=C\Cc1ccccc1 | 74.8 ± 2.1 | -27.8 ± 0.5 |

Start: CCCC(C)=C=C(C)N

| product | barrier (kcal/mol) | reaction energy (kcal/mol) |
|---|---|---|
| C=C.C=C(C)/C=C(/C)N | 49.8 ± 0.7 | 9.7 ± 0.6 |
| CCC/C(C)=C/C(C)=N | 53.0 ± 0.6 | -16.7 ± 0.6 |
| C=C(C#CC)CCC.N | 62.2 ± 0.6 | 15.9 ± 0.6 |

Start: CC(C)(N)SS

| product | barrier (kcal/mol) | reaction energy (kcal/mol) |
|---|---|---|
| CC(C)=N.SS | 37.3 ± 0.5 | 21.2 ± 0.4 |
| C=C(C)N.SS | 42.8 ± 0.4 | 25.1 ± 0.4 |
| CSC(C)(N)S | 65.1 ± 0.5 | 10.0 ± 0.4 |
| C.CC(=N)SS | 106.8 ± 0.4 | 13.7 ± 0.4 |

Start: C=C(C)[C@@H]1[C@@H]2[C@H](Br)[C@H]12

| product | barrier (kcal/mol) | reaction energy (kcal/mol) |
|---|---|---|
| C=C(C)[C@H]1C=C[C@H]1Br | 36.0 ± 0.6 | -18.8 ± 0.6 |
| C=C(C)/C=C\C=C\Br | 46.4 ± 0.6 | -28.9 ± 0.6 |
| C/C(=C/C1C=C1)CBr | 50.0 ± 0.7 | 4.9 ± 0.6 |
| Br.C=C1C[C@H]2[C@H]3[C@@H]1[C@@H]23 | 64.2 ± 0.6 | 2.1 ± 0.6 |

Start: N=CCO[C-]1C2O[S+]12.PC1=CCC=C1

| product | barrier (kcal/mol) | reaction energy (kcal/mol) |
|---|---|---|
| PC1=CCCC1N/C=C/O[C-]1C2O[S+]12 | 37.6 ± 1.0 | -12.9 ± 1.0 |
| N=C(CO[C-]1C2O[S+]12)C1C=C(P)CC1 | 42.1 ± 1.0 | -25.2 ± 1.0 |